Lowest calculated barriers found (gas phase, electronic energies; products apart; ±0.6 kcal/mol)

reaction, barrier, reaction energy (kcal/mol)
C#CC(C)(OC)ON=C>>COC(C)=C=CCN=O,39.5,+4.8
C#CC(C)(OC)ON=C>>C=C=C(C)ON=C.C=O,48.7,+15.4
C#CC(C)(OC)ON=C>>C#CC(C)(O)OC.C#N,58.8,-26.8
C#CC(C)(OC)ON=C>>C#CC(=C)OC.CN=O,58.8,+30.4
C#CC(C)(OC)ON=C>>[CH2-][N+]1=C2CCOC2(C)O1,63.2,+6.4